Partners for CS(=O)/C=C/CCl: lowest computed barriers found (gas phase, no zero-point energy; reactants and products apart; machine-learned potential)

hydrazine: C=CC(NN)S(C)=O.Cl, barrier 75 ± 3 kJ/mol, ΔE -25 ± 3 kJ/mol
furan: CS(=O)C(/C=C\Cl)C1C=COC1, barrier 178 ± 4 kJ/mol, ΔE -30 ± 4 kJ/mol
hydrogen sulfide: C[S+](O)[CH-]C(S)CCl, barrier 91 ± 2 kJ/mol, ΔE 16 ± 2 kJ/mol
formic acid: C[S+]1[CH-]C(CCl)OC(O)O1, barrier 165 ± 3 kJ/mol, ΔE 100 ± 3 kJ/mol
phosphaethene: CPC(/C=C/Cl)S(C)=O, barrier 91 ± 3 kJ/mol, ΔE -121 ± 3 kJ/mol
ozone: CS(=O)C1OOOC1CCl, barrier 23 ± 7 kJ/mol, ΔE -230 ± 8 kJ/mol
hydrogen fluoride: C[S+](O)[CH-]C(F)CCl, barrier 82 ± 2 kJ/mol, ΔE 50 ± 2 kJ/mol
hydrogen chloride: C[S+](O)[CH-]C(Cl)CCl, barrier 40 ± 2 kJ/mol, ΔE 25 ± 2 kJ/mol
water: C[S+](O)[CH-]C(O)CCl, barrier 122 ± 2 kJ/mol, ΔE 45 ± 2 kJ/mol
methanethiol: CSC([CH-][S+](C)O)CCl, barrier 85 ± 3 kJ/mol, ΔE 11 ± 3 kJ/mol